Computed reactions, easiest found (electronic energies, gas phase; reactants and products apart; from a machine-learned potential, ±3 kJ/mol)

CC(=O)S.FC1CONS1

| product | barrier (kJ/mol) | reaction energy (kJ/mol) | kind |
|---|---|---|---|
| CC(=O)N1OCC(F)S1.S | 140 | -16 |  |